[1,2] shift of a group: 12 computed examples (gas phase, electronic energies; closed-shell steps only; from a machine-learned potential)

(barrier, reaction energy; eV)
- CSN1OOSCC1O → CSN1OS(=O)CC1O: 0.05 ± 0.03, -2.59 ± 0.03
- N#CC1=C2OC(O1)C2=S → N#C[C@]12[C]O[C@H](O1)C2=S: 0.10 ± 0.03, -0.66 ± 0.03
- CCC[C@](C)(F)P[C@H](C)Br → CC=[PH](Br)C(C)(F)CCC: 1.97 ± 0.03, 0.50 ± 0.03
- CC(N)(O)C#CBr → C/C(N)=C(\O)[C]Br: 2.23 ± 0.02, 0.41 ± 0.02
- C[C@]12C[C@H]1C(=O)[C@@]2(F)N=O → C[C@]12C[C@H]1C(=O)C(F)=[N+]2[O-]: 2.31 ± 0.10, -1.12 ± 0.03
- CC1CC=C=C(Cl)S1 → CC1CC=C=[C-][S+]1Cl: 2.71 ± 0.02, 1.90 ± 0.03
- CC(C=[N+]=[N-])CC[N+](=O)[O-] → CC(C=[N+]=[N-])CCON=O: 2.85 ± 0.03, 0.14 ± 0.03
- CC(CC[N+](=O)[O-])OO → CC(CCON=O)OO: 2.93 ± 0.03, 0.23 ± 0.03
- CC(CC[N+](=O)[O-])P(C)(C)=O → CC(CCON=O)P(C)(C)=O: 2.98 ± 0.03, 0.18 ± 0.03
- CC(CC[N+](=O)[O-])OS(=O)(=O)O → CC(CCON=O)OS(=O)(=O)O: 3.03 ± 0.04, 0.14 ± 0.04
- CC(C)P(C)CN → C=P(C)(N)C(C)C: 3.34 ± 0.02, 0.32 ± 0.02
- COCC(C)(N)PC → COCC(C)=[PH](C)N: 3.42 ± 0.03, 0.74 ± 0.02